Calculated relative energies of isomers, kJ/mol (gas phase, no zero-point energy; best shapes found; from a machine-learned potential, ±2 kJ/mol)

| isomer | energy |
|---|---|
| CC1(Cl)NCC=C1N | 0 |
| CC1=C(N)C(Cl)CN1 | 17 |
| CC1=[NH+][CH-][C@H](Cl)[C@@H]1N | 141 |

---

| isomer | energy |
|---|---|
| O=Nc1n[nH]cc1S | 0 |
| O/N=C1/N=NCC1=S | 51 |
| O/N=C1\N=NCC1=S | 59 |
| O=NC1=NNCC1=S | 93 |
| O=NC1=C(S)CN=N1 | 100 |